Isomers by computed energy, eV (gas phase, no zero-point energy; best shapes found; from a machine-learned potential, ±0.04 eV)

C=CC\C=C/C=C/C=C/N(C)C  0.00
C=C/C=C/C=C\C/C=C/N(C)C  0.06
C=CC[C@H]1[C@@H]2[C@H]3[C@H]([C@H]1N(C)C)[C@H]23  1.03